Calculated reactions, lowest barriers found (gas phase, electronic energies; reactants and products apart; closed-shell steps only)

Reactant: CC(=O)[Si]1(O)CC1
Product: CC[Si](=O)C(C)=O
Barrier: 52.8 ± 0.5 kcal/mol
Reaction energy: -1.2 ± 0.5 kcal/mol

Reactant: CC(=O)[Si]1(O)CC1
Product: C=C[SiH](O)C(C)=O
Barrier: 61.7 ± 0.5 kcal/mol
Reaction energy: -10.1 ± 0.5 kcal/mol

Reactant: CC(=O)[Si]1(O)CC1
Product: C=C(O)[Si]1(O)CC1
Barrier: 67.4 ± 0.5 kcal/mol
Reaction energy: 8.3 ± 0.5 kcal/mol

Reactant: CC(=O)[Si]1(O)CC1
Product: O=C1CCC[SiH]1O
Barrier: 80.4 ± 0.5 kcal/mol
Reaction energy: -21.8 ± 0.5 kcal/mol

* * *

Reactant: CC1CCOC=C1S
Product: C[C@H]1CCO[C@H]2S[C@@H]12
Barrier: 48.6 ± 0.6 kcal/mol
Reaction energy: 2.5 ± 0.6 kcal/mol

Reactant: CC1CCOC=C1S
Product: CC1CCOCC1=S
Barrier: 49.7 ± 0.6 kcal/mol
Reaction energy: 2.6 ± 0.6 kcal/mol

Reactant: CC1CCOC=C1S
Product: C/C=C(\S)C=O.C=C
Barrier: 52.6 ± 0.6 kcal/mol
Reaction energy: 24.8 ± 0.6 kcal/mol

Reactant: CC1CCOC=C1S
Product: C=CC(C)/C(S)=C\O
Barrier: 79.2 ± 0.6 kcal/mol
Reaction energy: 15.1 ± 0.6 kcal/mol

* * *

Reactant: N#COC1=NC1
Product: N#CCN=C=O
Barrier: 24.5 ± 0.4 kcal/mol
Reaction energy: -67.9 ± 0.4 kcal/mol

Reactant: N#COC1=NC1
Product: C=C=NN=C=O
Barrier: 42.2 ± 0.4 kcal/mol
Reaction energy: -17.6 ± 0.4 kcal/mol

* * *

Reactant: C[C@H](P)[C@H]1NO1.SCOC1=CC1
Product: C[C@H](PC1(OCS)CC1)[C@H]1NO1
Barrier: 36.7 ± 0.9 kcal/mol
Reaction energy: -48.6 ± 0.8 kcal/mol

Reactant: C[C@H](P)[C@H]1NO1.SCOC1=CC1
Product: C[C@H](P[C@H]1C[C@@H]1OCS)[C@H]1NO1
Barrier: 41.0 ± 0.8 kcal/mol
Reaction energy: -51.2 ± 0.8 kcal/mol

* * *

Reactant: C=C1C(C)C=NN1N(C)Cl
Product: C=NCl.CC1=NN=CC1C
Barrier: 45.7 ± 0.7 kcal/mol
Reaction energy: -4.1 ± 0.7 kcal/mol

Reactant: C=C1C(C)C=NN1N(C)Cl
Product: C=C1N=NCC1C.C=NCl
Barrier: 50.0 ± 0.8 kcal/mol
Reaction energy: 5.2 ± 0.7 kcal/mol

Reactant: C=C1C(C)C=NN1N(C)Cl
Product: C=C1C(C)[C]NN1N(C)Cl
Barrier: 78.1 ± 0.7 kcal/mol
Reaction energy: 40.7 ± 0.7 kcal/mol

* * *

Reactant: Oc1ncc[nH]1
Product: O=c1[nH]cc[nH]1
Barrier: 44.4 ± 0.4 kcal/mol
Reaction energy: -8.6 ± 0.4 kcal/mol

Reactant: Oc1ncc[nH]1
Product: OC1=NCC=N1
Barrier: 51.2 ± 0.4 kcal/mol
Reaction energy: 11.1 ± 0.4 kcal/mol

Reactant: Oc1ncc[nH]1
Product: OC1N=CC=N1
Barrier: 57.1 ± 0.4 kcal/mol
Reaction energy: 24.4 ± 0.4 kcal/mol

Reactant: Oc1ncc[nH]1
Product: N/C=C\N=C=O
Barrier: 68.7 ± 0.4 kcal/mol
Reaction energy: 10.8 ± 0.4 kcal/mol

Reactant: Oc1ncc[nH]1
Product: [OH2+]c1ncc[n-]1
Barrier: 73.8 ± 0.4 kcal/mol
Reaction energy: 63.5 ± 0.4 kcal/mol

Reactant: Oc1ncc[nH]1
Product: O=C1N=CCN1
Barrier: 104.1 ± 0.5 kcal/mol
Reaction energy: 1.5 ± 0.4 kcal/mol